Computed activation energies (gas phase, electronic energies; relative to separate molecules; machine-learned potential)

C[C@H]1C(C#N)=N[C@]1(C)F
  C/C=C(C#N)/N=C(\C)F   activation energy 29.5 ± 0.6 kcal/mol
  C/C=C(C#N)\N=C(\C)F   activation energy 44.6 ± 0.7 kcal/mol
  C=CC(C)(F)/N=C/C#N   activation energy 66.2 ± 2.1 kcal/mol
  C/C=C(\C)F.N#CC#N   activation energy 68.4 ± 2.1 kcal/mol

* * *

C=CCC1CS1.S=C1NCSS1
  S[C@]1(C/C=C\[C@H]2CS2)NCSS1   activation energy 38.1 ± 0.9 kcal/mol
  C[C@H](C[C@@H]1CS1)N1CSSC1=S   activation energy 49.1 ± 0.8 kcal/mol
  S=C1SSCN1CCCC1CS1   activation energy 55.4 ± 0.8 kcal/mol

* * *

C=CCC(C)C(=O)NC=O
  C=CCC(C)/C(O)=N\C=O   activation energy 43.6 ± 0.7 kcal/mol
  C=CCC(C)C(=O)/N=C/O   activation energy 47.4 ± 0.7 kcal/mol
  C[C@H]1C[C@H](C)C(=O)N=CO1   activation energy 62.3 ± 0.7 kcal/mol
  C[C@H]1C[C@@H](C)C(=O)N1C=O   activation energy 70.8 ± 0.7 kcal/mol
  CC1CCCO/C1=N\C=O   activation energy 74.1 ± 0.7 kcal/mol
  CC1=C(NC=O)OC(C)C1   activation energy 76.6 ± 0.7 kcal/mol
  C=CC/C(C)=C(\O)NC=O   activation energy 78.4 ± 0.7 kcal/mol
  C[C@H]1C[C@H](C=O)COC1=N   activation energy 84.5 ± 0.8 kcal/mol
  C=CCCC.O=C=NC=O   activation energy 88.7 ± 0.7 kcal/mol

* * *

C=CCC=C=C(C)C
  C#CC(C)(C)CC=C   activation energy 36.3 ± 0.3 kcal/mol
  C=CC1C=C1C(C)C   activation energy 75.1 ± 2.0 kcal/mol
  CC1(C)C=CCC=C1   activation energy 87.4 ± 2.0 kcal/mol
  CC1(C)C=CC=CC1   activation energy 87.8 ± 2.0 kcal/mol